Computed reactions and their energies (gas phase, electronic energies; reactants and products apart; ±0.7 kcal/mol)

From CCN/N=C/O.NC=C=CCF
  CCNN(C=O)/C(=C\N)CCF   energy change -49.9 kcal/mol  (addition)

---

From CN[C@H]1C[C@@H](F)N(N)C1=O
  CNC1C=CN(N)C1=O.F   energy change 18.9 kcal/mol  (loss of hydrogen fluoride)
  C=N.NN1C(O)=CCC1F   energy change 43.9 kcal/mol
  CNC1=C(O)N(N)C(F)C1   energy change 23.9 kcal/mol  ([1,3] hydrogen shift)
  CNC(C=O)C/C(F)=N/N   energy change 25.7 kcal/mol
  C/N=C/C(=O)N(N)C(C)F   energy change 15.0 kcal/mol

---

From CC/C(=C\N)CCS
  C=C(CC)CN.C=S   energy change 32.6 kcal/mol
  CCC1(CN)CCS1   energy change 1.2 kcal/mol
  C.C=C(C=N)CCS   energy change 16.9 kcal/mol  (loss of methane)
  CCC(C=N)CCS   energy change 0.2 kcal/mol  ([1,3] hydrogen shift)
  C=C/C(=C/N)CC.S   energy change 16.4 kcal/mol  (loss of hydrogen sulfide)